Computed reactions, easiest found (electronic energies, gas phase; reactants and products apart; closed-shell steps only)

N[C@H]1C[C@]2(S)CS[C@H]12
* NC1=CC(S)(CS)C1, Ea = 250 ± 9 kJ/mol, reaction energy -7 ± 2 kJ/mol
* C[C@H](N)[C@H]1SCC1=S, Ea = 277 ± 2 kJ/mol, reaction energy -40 ± 2 kJ/mol
* N.S[C@]12C=C[C@H]1SC2, Ea = 279 ± 2 kJ/mol, reaction energy +85 ± 2 kJ/mol
CC#C/C=C\O.CCSC1=CS1
* CCS[C@]12S[C@H]1C(C)=C=C[C@@H]2O, Ea = 81 ± 4 kJ/mol, reaction energy -164 ± 4 kJ/mol
* CC#C/C=C\OC1(SCC)CS1, Ea = 91 ± 4 kJ/mol, reaction energy -171 ± 4 kJ/mol
CC/C(F)=C\Cl.N=N[C@H]1C[C@@H]1Cl
* CC[C@@H](F)[C@@H](Cl)N/N=C1/C[C@@H]1Cl, Ea = 202 ± 4 kJ/mol, reaction energy -51 ± 4 kJ/mol
CC1(C2NO2)C=C1
* CC1(NC=O)C=C1, Ea = 159 ± 9 kJ/mol, reaction energy -259 ± 2 kJ/mol
* CC1=CC1OC=N, Ea = 168 ± 2 kJ/mol, reaction energy -216 ± 2 kJ/mol
* CC1=CC1NC=O, Ea = 180 ± 9 kJ/mol, reaction energy -272 ± 2 kJ/mol
C/N=c1\oc(Cl)cs1.C=CC(Cl)PO
* C=N[C@]1([C@H](C)[C@@H](Cl)PO)OC(Cl)=CS1, Ea = 169 ± 4 kJ/mol, reaction energy -59 ± 4 kJ/mol
* C=C[C@H](Cl)P(O)N(C)[C@H]1OC(Cl)=CS1, Ea = 236 ± 4 kJ/mol, reaction energy -103 ± 4 kJ/mol
C[SiH]1CS1
* [CH2-]/[S+]=[SiH]\C, Ea = 214 ± 8 kJ/mol, reaction energy +197 ± 8 kJ/mol
* C=[Si](C)S, Ea = 227 ± 9 kJ/mol, reaction energy +53 ± 1 kJ/mol
* C[Si](C)=S, Ea = 228 ± 9 kJ/mol, reaction energy -71 ± 1 kJ/mol
* C=[SiH]CS, Ea = 282 ± 1 kJ/mol, reaction energy +179 ± 1 kJ/mol
* C[SiH2]C=S, Ea = 306 ± 8 kJ/mol, reaction energy +95 ± 1 kJ/mol
C=C1CCC(C)(C)[SiH2]1
* C.C=C1CCC(=C)[SiH2]1, Ea = 366 ± 9 kJ/mol, reaction energy +84 ± 2 kJ/mol
CCC(=O)[C@H](F)[C@](C)(O)ON
* CC[C@@]1(O)NO[C@@](C)(O)[C@H]1F, Ea = 133 ± 3 kJ/mol, reaction energy -26 ± 3 kJ/mol
* CCC(=O)C(F)C(C)=O.NO, Ea = 204 ± 3 kJ/mol, reaction energy +61 ± 3 kJ/mol
* C=C(O)ON.CC/C(O)=C\F, Ea = 260 ± 3 kJ/mol, reaction energy +175 ± 3 kJ/mol
* C=C(O)C(F)C(=O)CC.NO, Ea = 278 ± 3 kJ/mol, reaction energy +107 ± 3 kJ/mol
* CCC(=O)/C(F)=C(\C)ON.O, Ea = 298 ± 3 kJ/mol, reaction energy +86 ± 3 kJ/mol